Easiest reactions found, calculated (gas phase, electronic energies; relative to separate molecules; products apart, ions in contact; closed-shell steps only; machine-learned potential)

product, reaction energy, barrier (kcal/mol)

# COC1=C[C@H]2C[C@@]2(N)C1(C)C
CO[C@]12C=CC[C@@]1(N)C2(C)C	7.4 ± 0.8	41.8 ± 2.1
COC1C=CCC(=N)C1(C)C	-10.2 ± 0.8	65.3 ± 0.8
CO/C(=C/C1CC1=N)C(C)C	28.3 ± 0.8	105.2 ± 0.8

# CC(C)=C(C)SCC#CF
C=C=C(F)C(C)(C)C(C)=S	-19.8 ± 0.7	19.3 ± 0.7

# ClC1CC=CC1.FC1(F)OC1S
FC1(F)O[C@H]1S[C@H]1CC[C@H](Cl)C1	-23.0 ± 0.8	41.0 ± 0.8

# COP(C)(=O)OC
COP1(C)(O)CO1	48.7 ± 0.5	64.7 ± 0.5
C=P(O)(OC)OC	43.0 ± 0.5	65.0 ± 0.5
C=[P+]([O-])OC.CO	71.3 ± 0.5	72.8 ± 0.5
C=O.CO[PH](C)=O	46.0 ± 0.5	95.7 ± 0.5
CO[PH]1(OC)CO1	70.4 ± 0.5	124.9 ± 0.5

# N=C1CC(O)O1.[O-]C12C=S1#[N+]2
[O-]C1=NS[C@H]1/[NH+]=C1\C[C@@H](O)O1	-22.1 ± 0.8	3.0 ± 0.8

# CC[SiH]1CS1.O/C=C(\F)S
CC[Si]1(O/C=C(\F)S)CS1.[H][H]	-23.0 ± 0.7	31.2 ± 0.7
CC[SiH](F)C[S-].OC=C=[SH+]	11.8 ± 2.1	33.5 ± 2.1
CC[Si@]1([C@](F)(S)CO)CS1	-32.8 ± 0.7	37.3 ± 0.7
CC[SiH](O)SC/C=C(\F)S	-65.2 ± 0.7	40.4 ± 0.7

# OC/C(O)=C\[SiH3]
OC1=C[SiH2]OC1.[H][H]	-12.9 ± 0.4	37.9 ± 0.4
C=C(O)CO[SiH3]	-19.5 ± 0.4	45.5 ± 0.5
C/C(O)=C\[SiH2]O	-45.1 ± 0.4	82.3 ± 0.4
CO.O=C=C[SiH3]	12.4 ± 0.4	96.2 ± 0.4

# N[C@]12C[C@H]1[C@@]2(F)C(=S)Cl
N=C1CC1/C(F)=C(\S)Cl	-0.8 ± 0.7	13.8 ± 0.7

# FCC#CN(C#CCl)N=S
FC=C=C=[N+](/[C-]=C/Cl)N=S	35.2 ± 2.1	48.9 ± 0.8

# CC(COC1CC1)OC=O
C/C=C\OC1CC1.O=CO	14.5 ± 0.4	53.3 ± 0.4
C=CCOC1CC1.O=CO	19.5 ± 0.4	54.2 ± 0.4
C/C=C/OC1CC1.O=CO	13.7 ± 0.4	68.3 ± 0.4
CC(O)COC1CC1.[C-]#[O+]	11.0 ± 0.4	71.0 ± 0.4
C=C(C)OCC(C)OC=O	-15.4 ± 0.4	71.3 ± 2.0
C/C=C/OCC(C)OC=O	-11.2 ± 0.4	72.5 ± 2.0
C=C(C)OC=O.OC1CC1	17.0 ± 0.4	76.2 ± 0.4
CCCOC1CC1.O=C=O	-17.0 ± 0.4	79.4 ± 0.4

# O=C=C1CCC(O)=CC1S
O=C=C1C=CC(O)=CC1.S	16.8 ± 0.7	44.1 ± 0.7
[O+]#C[C@H]1CCC(O)=C[C@@H]1[S-]	36.6 ± 2.2	45.1 ± 0.7
O=C1S[C@H]2C=C(O)CC[C@@H]12	-20.0 ± 0.7	47.6 ± 0.8
O=C=C1CC[C@]2(O)C[C@H]1S2	3.2 ± 0.7	51.7 ± 2.1
OC#CCC/C(O)=C\C=S	42.3 ± 0.7	58.8 ± 0.7
O=C=C1CC[C@H](O)[C@H]2S[C@@H]12	1.9 ± 0.7	61.8 ± 0.7
O=C1[C@]23CC[C@@]1(O)[C@@H]2[C@H]3S	59.8 ± 0.7	73.9 ± 2.1

# CC(C)C(=O)C(O)=C=S
CC(C)C(=O)C(=O)C=S	-2.0 ± 0.6	68.2 ± 2.1
CC(C)=C=O.OC#CS	55.4 ± 0.6	70.2 ± 0.7
CC(C)=C(O)C(O)=C=S	17.1 ± 0.6	73.2 ± 0.6
CC(C)C(=O)C1OC1=S	11.5 ± 0.6	77.4 ± 0.7